[1,3] hydrogen shift, calculated (gas phase, no zero-point energy; closed-shell steps only; machine-learned potential)

(barrier, reaction energy; kcal/mol)
C/C(Cl)=N/N(BN)NO → C=C(Cl)NN(BN)NO: 68.1 ± 0.6, 10.8 ± 0.6
CC1CC(=S)N1 → CC1C=C(S)N1: 72.7 ± 0.4, 24.1 ± 0.4
COCNC(=O)N[Si](C)(C)C → COCN/C(O)=N\[Si](C)(C)C: 47.8 ± 0.8, 18.8 ± 0.8
NC(=O)NCC(=O)O → N=C(O)NCC(=O)O: 48.4 ± 0.6, 17.3 ± 0.6
NCNC(=O)NC1CCC1 → NC[NH2+]/C([O-])=N/C1CCC1: 48.5 ± 0.7, 32.1 ± 0.7
COc1ccc(NC(=O)NC(C)C)cc1 → COc1ccc(/N=C(\[O-])[NH2+]C(C)C)cc1: 45.4 ± 1.1, 25.9 ± 1.1